Computed reactions and their energies (electronic energies, gas phase; products apart; closed-shell steps only; ±0.02 eV)

Reactions of COC1CCCC(=O)/C1=C\O
1. COC1CCCC(O)=C1C=O; ΔE = -0.06 eV
2. COC1CCC=C(O)/C1=C\O; ΔE = +0.55 eV
3. C=CCC(=O)/C(=C/OC)CO; ΔE = +1.30 eV
4. C=CC(OC)/C(=C/O)C(C)=O; ΔE = +1.02 eV

* * *

Reactions of CCC(C)(CBr)C(C)C
1. C=C(CBr)C(C)C.CC; ΔE = +0.92 eV

* * *

Reactions of C=C(N)OC
1. COC(C)=N; ΔE = -0.54 eV
2. C=C=N.CO; ΔE = +1.20 eV
3. CCC(N)=O; ΔE = -1.46 eV
4. C#CN.CO; ΔE = +1.81 eV

* * *

Reactions of C=NC(CNC)C(F)(Cl)Cl
1. CN1CNC(C(F)(Cl)Cl)C1; ΔE = -0.50 eV
2. C/N=C/C(F)(Cl)Cl.C=NC; ΔE = +0.90 eV
3. C/N=C\C(F)(Cl)Cl.C=NC; ΔE = +1.05 eV
4. C=N/C(CNC)=C(/F)Cl.Cl; ΔE = +0.77 eV
5. C=NC(CNC)=C(Cl)Cl.F; ΔE = +0.55 eV
6. C=N[C@@](F)(Cl)[C@@H](Cl)CNC; ΔE = -0.30 eV
7. C=NC.C=NCC(F)(Cl)Cl; ΔE = +0.88 eV